Easiest reactions found, calculated (gas phase, electronic energies; reactants and products apart; from a machine-learned potential)

Reactant: CCOCC#CSS
Product: C=C=CSS.CC=O
Barrier: 46 ± 1 kcal/mol
Reaction energy: 2 ± 1 kcal/mol

Reactant: CCOCC#CSS
Product: CCOCC=C=S=S
Barrier: 49 ± 1 kcal/mol
Reaction energy: 6 ± 1 kcal/mol

Reactant: CCOCC#CSS
Product: CCOC=C=C=S.S
Barrier: 56 ± 1 kcal/mol
Reaction energy: 7 ± 1 kcal/mol

Reactant: CCOCC#CSS
Product: CCOCC1=CS1=S
Barrier: 60 ± 2 kcal/mol
Reaction energy: 15 ± 1 kcal/mol


Reactant: C=C(C)OC(F)(CC)CP
Product: CC(C)=O.CC/C(F)=C/P
Barrier: 49 ± 1 kcal/mol
Reaction energy: 7 ± 1 kcal/mol

Reactant: C=C(C)OC(F)(CC)CP
Product: C=C(C)O/C(=C\P)CC.F
Barrier: 50 ± 1 kcal/mol
Reaction energy: 17 ± 1 kcal/mol

Reactant: C=C(C)OC(F)(CC)CP
Product: C/C=C(\F)CP.CC(C)=O
Barrier: 51 ± 1 kcal/mol
Reaction energy: 7 ± 1 kcal/mol

Reactant: C=C(C)OC(F)(CC)CP
Product: C/C=C(/F)CP.CC(C)=O
Barrier: 52 ± 1 kcal/mol
Reaction energy: 9 ± 1 kcal/mol

Reactant: C=C(C)OC(F)(CC)CP
Product: CCC1(F)CPC(C)(C)O1
Barrier: 70 ± 1 kcal/mol
Reaction energy: -26 ± 1 kcal/mol

Reactant: C=C(C)OC(F)(CC)CP
Product: C/C=C(/F)CP.C=C(C)O
Barrier: 70 ± 1 kcal/mol
Reaction energy: 20 ± 1 kcal/mol

Reactant: C=C(C)OC(F)(CC)CP
Product: C=C=C.CCC(O)(F)CP
Barrier: 80 ± 1 kcal/mol
Reaction energy: 28 ± 1 kcal/mol

Reactant: C=C(C)OC(F)(CC)CP
Product: C#CC.CCC(O)(F)CP
Barrier: 82 ± 1 kcal/mol
Reaction energy: 27 ± 1 kcal/mol

Reactant: C=C(C)OC(F)(CC)CP
Product: CC[C@@]1(F)CPC[C@@H](C)O1
Barrier: 84 ± 1 kcal/mol
Reaction energy: -26 ± 1 kcal/mol


Reactant: C#CCNC=S.NCC#CS
Product: C#CCNCSC(=C=S)CN
Barrier: 27 ± 1 kcal/mol
Reaction energy: -17 ± 1 kcal/mol

Reactant: C#CCNC=S.NCC#CS
Product: C=C(CNC=S)NCC#CS
Barrier: 74 ± 1 kcal/mol
Reaction energy: -38 ± 1 kcal/mol